CSC(=O)CCC#N with 15 partners: lowest calculated barriers found (gas phase, electronic energies; reactants and products apart; closed-shell steps only; ±3 kJ/mol)

| partner | products | barrier (kJ/mol) | reaction energy (kJ/mol) |
|---|---|---|---|
| methanol | COC(O)(CCC#N)SC | 158 | -12 |
| cyclopentadiene | CSC(=O)[C@H](CC#N)[C@H]1C=CCC1 | 191 | -82 |
| hydrogen chloride | CSC(O)(Cl)CCC#N | 102 | +12 |
| methylborane | CBOC(CCC#N)SC | 12 | -193 |
| methyl vinyl ether | COC(C)N=C=CCC(=O)SC | 183 | +22 |
| 1,3-butadiene | C=C=CCOC(CCC#N)SC | 266 | +86 |
| ammonia | CS.N#CCCC(N)=O | 139 | -10 |
| hydrogen cyanide | CS/C(=C/CC#N)OC=N | 185 | +56 |
| ethanol | CCOC(O)(CCC#N)SC | 163 | -7 |
| 1-methoxybutadiene | CO/C=C/C(C)N=C=CCC(=O)SC | 175 | +36 |
| hydroxylamine | CSC(=O)CCC(=N)NO | 207 | -58 |
| phosphaethene | CPO/C(=C\CC#N)SC | 108 | -59 |
| trimethylamine | CSC(=O)CCC(=N)CN(C)C | 398 | -41 |
| phosphine | CSC(=O)CCC(=N)P | 224 | -24 |
| nitrone | CON(C)COC(=S)CCC#N | 284 | +15 |